Calculated reactions (gas phase, no zero-point energy; relative to separate molecules; closed-shell steps only; machine-learned potential)

product, barrier (kJ/mol)

# C[C@]1(O)OC[C@@]1(O)S
CC(=O)C(O)(S)CO	172 ± 2
COC(C)(O)C(O)=S	259 ± 2

# B/N=C(/O/C=C/O)C(=C)O
O/C=C/OC1=C(O)CBN1	174 ± 3

# C/C(F)=C(/O)Cl.CPC(=O)F
CP[C@](O)(F)[C@](C)(F)C(=O)Cl	84 ± 3  (addition)

# CC(N(C)C)C(C)(C)N
C[C-](N(C)C)C(C)(C)[NH3+]	298 ± 3  ([1,3] hydrogen shift)
C.CC(=N)C(C)N(C)C	346 ± 9  (loss of methane)
CC(C)=N.CCN(C)C	421 ± 3
CN(C)C(N)C(C)(C)C	462 ± 3